Computed activation energies (electronic energies, gas phase; relative to separate molecules; closed-shell steps only; machine-learned potential, ±0.7 kcal/mol)

product, barrier (kcal/mol)

CC1=CN1[SiH3].O=C1C=NOC1
C[C@]12O[C@]3(C=NOC3)[C@H]1N2[SiH3]	9  ([2+2] cycloaddition)
CC1(Oc2cnoc2)CN1[SiH3]	12  (addition)
C[Si](C)(C)O/C=C/CCl
C=[Si](C)C.O=CCCCl	71
C[SiH](C)C.O=C=CCCl	71
C[Si](C)(C)OC/C=C/Cl	74  ([1,3] hydrogen shift)
C#CCCl.C[Si](C)(C)O	79
C[Si]1(C)CC(CCl)CO1	109
C/C=C1\OS1.C=C(N)PF
C[C@H](C/C(N)=P/F)[C@@H]1OS1	30  (addition)
C=NCNOC
C=NC=N.CO	68  (loss of methanol)